Calculated reaction energies (gas phase, no zero-point energy; products apart; closed-shell steps only; machine-learned potential, ±0.5 kcal/mol)

CNNC(C)(C)O

| product | reaction energy (kcal/mol) | kind |
|---|---|---|
| CC(C)=O.CNN | 11.3 | loss of acetone |
| CNN=C(C)C.O | 5.0 | loss of water |
| C=C(C)O.CNN | 22.3 |  |
| C.CNNC(C)=O | -5.9 | loss of methane |